Loss of acetaldehyde, calculated barrier (electronic energies, gas phase; closed-shell steps only)

barrier in eV
- C#C[C@H](N)N(O)[C@H](C)O → C#CC(N)NO.CC=O: 1.99 ± 0.03
- C[C@@H](N)[C@@H]([C@@H](C)CS)[C@H](C)O → CC=O.C[C@@H](CS)C[C@@H](C)N: 3.90 ± 0.03
- C=C[C@](CS)(NN)[C@H](C)O → C=CC(CS)NN.CC=O: 3.60 ± 0.03
- CC(O)CNCCS → CC=O.CNCCS: 4.13 ± 0.03
- CC(O)C1=COCC1 → C1=COCC1.CC=O: 3.24 ± 0.02
- CC(C)/C=N/C(C)O → CC(C)C=N.CC=O: 1.95 ± 0.02